Calculated barriers for different R in [R]C1=CC(=O)OC1=O with nitrite (addition) (electronic energies, gas phase; relative to the pair in contact; lowest routes found; ±0.8 kcal/mol)

R = methyl: CC1=CC(=O)OC1=O.O=N[O-] → CC1=C([O-])OC(=O)C1ON=O

barrier, reaction energy (kcal/mol)
trifluoromethyl: 1, -6
bromo: 2, -3
H: 6, 2
trimethylsilyl: 7, 2
methyl: 15, 11